Calculated relative energies of isomers, kJ/mol (gas phase, no zero-point energy; best shapes found)

isomer,energy
C[C@H]1C[C@@]2(N)CC[C@]1(C)N2,0
C=C1CCC(N)(N)CC1C,23 ± 3
C=C(CC)C(C)CC(=N)N,55 ± 3
C=C(CCC(=N)N)C(C)C,58 ± 3
C=C(C)C(=C)CC[C-](N)[NH3+],355 ± 3

isomer,energy
OC1=CCNC1=S,0
O=C1CCNC1=S,13 ± 2
O=C1CCN=C1S,29 ± 2
O=C=CCNC=S,100 ± 2
N=CCC(=O)C=S,128 ± 2

isomer,energy
C=C[C@H]1S[C@H](C)[C@H](PO)[C@@H]1C,0
C=C[C@H]1S[C@H](CO)[C@H](P)[C@@H]1C,77 ± 3
C=C[C@@H](P)[C@@H](CO)S/C=C/C,164 ± 3
C=C[C@@H](SCCO)[C@@H](C)C=P,165 ± 3
C=CC([SH+][CH-]CO)C(C)C=P,389 ± 3

isomer,energy
NC1=C(Cl)OCO/C1=N\S,0
NC1=C(Cl)OCO/C1=[NH+]\[S-],49 ± 3
NC1=C(N=S)OCOC1Cl,62 ± 9
N/C(C#[N+][S-])=C(\Cl)OCO,101 ± 3
[NH-]C1=C(Cl)OCO/C1=[NH+]\S,170 ± 3

isomer,energy
CC(=O)C(C)N(C)C,0
C=C(O)C(C)N(C)C,34 ± 2
CN(C)[C@H]1C[C@@]1(C)O,74 ± 2
C=C(O)C([CH2-])[NH+](C)C,289 ± 2

isomer,energy
C=NCC(=C=CC)CO,0
C=NOCC(=C)/C=C\C,65 ± 3
CC=C=C1CON(C)C1,100 ± 3
C=CC#CCN(C)OC,177 ± 3

isomer,energy
CC(=N)NC(=N)N,0
C=C(N)NC(=N)N,39 ± 2
C=C(N)[NH2+]C(=N)[NH-],181 ± 2
C=C([NH3+])[N-]C(=N)N,192 ± 2
C=C(N)[N-]C(=N)[NH3+],206 ± 2

isomer,energy
CO[C@H]1CC[C@H](C=O)SN1,0
CC(N)OCCC(=S)C=O,21 ± 3
COC(C)NCC(=S)C=O,60 ± 3
C=C(C=O)SNC(C)OC,76 ± 3

isomer,energy
CN[C@H]1C[C@@H](C)CCO1,0
C=C[C@H](C)C[C@@H](O)NC,64 ± 3
C/N=C\CC(C)CCO,71 ± 3

isomer,energy
CC(C=O)CC(=N)F,0
CC1CON=C(F)C1,142 ± 2
C=C(C)C/C(F)=N\O,176 ± 2
CC(C)/C=C(/F)N=O,248 ± 2
C=C(C)CC(F)N=O,251 ± 2